Computed reactant, transition state and product (gas phase, no zero-point energy; ±0.6 kcal/mol)

C=C[O-].COC(=O)CC(F)F → C=CO.CO/C([O-])=C\C(F)F (hydrogen transfer between molecules)

20
reactant, positions in Å
C 0.945 -0.752 -1.112
C 1.537 0.028 0.026
O 2.553 -0.278 0.597
O 0.795 1.098 0.343
C 1.030 1.596 1.658
C 0.049 0.036 -2.020
F 0.753 1.034 -2.650
F -0.401 -0.780 -3.021
H 0.337 -1.510 -0.607
H 1.742 -1.218 -1.688
H 2.069 1.898 1.779
H 0.366 2.446 1.772
H 0.778 0.810 2.369
H -0.809 0.469 -1.516
C -2.516 -0.893 0.228
C -1.582 -0.667 1.210
O -0.501 -1.298 1.455
H -3.387 -0.255 0.163
H -2.428 -1.732 -0.454
H -1.814 0.211 1.854

20
transition state, 7.2 kcal/mol above the reactant
C 0.927 -0.676 -0.774
C 1.558 0.203 0.190
O 2.566 -0.012 0.836
O 0.828 1.346 0.407
C 1.300 2.138 1.481
C 0.169 -0.019 -1.853
F 0.971 0.705 -2.738
F -0.434 -0.958 -2.656
H 0.018 -1.347 0.062
H 1.630 -1.411 -1.157
H 2.314 2.489 1.298
H 0.617 2.981 1.551
H 1.294 1.571 2.411
H -0.597 0.671 -1.508
C -2.689 -1.040 -0.070
C -1.905 -1.412 0.966
O -0.669 -1.856 0.934
H -3.686 -0.673 0.132
H -2.357 -1.113 -1.096
H -2.333 -1.341 1.972

20
product, 2.6 kcal/mol relative to the reactant
C 0.990 -0.463 -0.941
C 1.546 0.342 0.075
O 2.452 0.062 0.856
O 0.914 1.583 0.204
C 1.354 2.330 1.318
C 0.171 0.123 -1.981
F 0.882 0.525 -3.130
F -0.739 -0.785 -2.518
H -0.143 -1.387 0.389
H 1.575 -1.332 -1.214
H 2.420 2.551 1.256
H 0.780 3.254 1.304
H 1.175 1.795 2.251
H -0.388 0.999 -1.664
C -2.680 -1.299 0.189
C -1.888 -1.783 1.153
O -0.550 -1.857 1.168
H -3.748 -1.310 0.346
H -2.286 -0.912 -0.737
H -2.317 -2.188 2.064

Changing bonds at start, saddle and product (Å; atoms numbered as listed): C1-H9 1.10, 1.40, 1.98; H9-O17 2.24, 1.22, 1.00


BNN=C(N)N → NC(=[NH2+])N1[BH2-]N1 (ring closure (ring of 3))

13
reactant, positions in Å
B -0.837 1.907 -0.688
N -0.629 0.647 -1.224
N -0.764 -0.591 -0.554
C 0.185 -0.851 0.274
N 0.050 -1.954 1.099
N 1.363 -0.161 0.443
H -0.797 2.831 -1.437
H -1.012 2.015 0.485
H -0.555 0.504 -2.218
H -0.753 -2.506 0.841
H 0.890 -2.505 1.178
H 1.378 0.736 -0.010
H 1.703 -0.141 1.389

13
transition state, 21.9 kcal/mol above the reactant
B -0.934 1.674 -0.616
N -0.032 0.825 -1.390
N -0.584 -0.352 -0.673
C 0.244 -0.741 0.248
N -0.168 -1.704 1.141
N 1.510 -0.276 0.400
H -1.912 2.161 -1.093
H -0.622 1.905 0.512
H -0.351 0.695 -2.341
H -1.053 -2.105 0.876
H 0.530 -2.393 1.365
H 1.697 0.529 -0.177
H 1.897 -0.284 1.325

13
product, 15.8 kcal/mol relative to the reactant
B -1.069 1.376 -0.515
N 0.131 0.992 -1.376
N -0.529 -0.131 -0.664
C 0.283 -0.646 0.244
N -0.239 -1.451 1.194
N 1.593 -0.403 0.217
H -2.135 1.568 -1.018
H -0.806 1.877 0.542
H -0.158 0.855 -2.338
H -1.193 -1.726 1.044
H 0.355 -2.117 1.650
H 1.816 0.367 -0.404
H 2.175 -0.625 1.001

Bond lengths, start to saddle to product (Å; atoms in order): B1-N3 2.50, 2.06, 1.61